Addition, calculated reaction energy and barrier (electronic energies, gas phase; relative to separate molecules; closed-shell steps only)

(reaction energy, barrier; kJ/mol)
- N#CCc1ccccc1.O=CO → N#CCC1(OC=O)C=CC=CC1: 81 ± 4, 211 ± 4
- N#CC[SiH3].Nc1ccccc1 → N#CC[SiH2][C@H]1C=C[C@H](N)C=C1: 29 ± 3, 196 ± 3
- CO.N#CCc1ccco1 → CO[C@@H]1C=C[C@@H](CC#N)O1: -19 ± 3, 246 ± 3
- C=[N+](C)[O-].N#CCCCO → CN(O)COCCCC#N: -52 ± 3, 97 ± 3
- CC(=O)Cl.NC#CCCCl → CC(Cl)OC(N)=C=CCCl: -7 ± 3, 194 ± 3
- O[SiH2]P.SC1=CC=CC1 → O[Si@@H](P)[C@@H]1C=C[C@@H](S)C1: -112 ± 3, 111 ± 3
- CC(=O)C(=N)Cl.ClCNN1CC1 → CC(O)(C(=N)Cl)N(CCl)N1CC1: -37 ± 4, 167 ± 4
- N#CCC#N.O → N#CCC(=N)O: -63 ± 2, 231 ± 2
- FB(F)F.N#CCC(N)=O → NC(=O)C=C=[NH+][B-](F)(F)F: 51 ± 3, 347 ± 3
- BC.N#CCc1ccccc1 → CB[C@H]1C=C[C@H](CC#N)C=C1: 4 ± 3, 169 ± 3